Lowest calculated barriers found (gas phase, no zero-point energy; products apart; machine-learned potential, ±3 kJ/mol)

Reactant: C[Si](C)(C)NC(=O)NCl
Product: C[Si](C)(C)N/C(O)=N\Cl
Barrier: 169 kJ/mol
Reaction energy: 29 kJ/mol

Reactant: C[Si](C)(C)NC(=O)NCl
Product: C[Si](C)(C)[NH2+]/C([O-])=N/Cl
Barrier: 202 kJ/mol
Reaction energy: 118 kJ/mol

Reactant: C[Si](C)(C)NC(=O)NCl
Product: C[Si](C)(C)/N=C(/O)NCl
Barrier: 212 kJ/mol
Reaction energy: 83 kJ/mol

Reactant: C[Si](C)(C)NC(=O)NCl
Product: C[Si](C)(C)N=C=O.NCl
Barrier: 218 kJ/mol
Reaction energy: 46 kJ/mol